Calculated relative energies of isomers, kcal/mol (electronic energies, gas phase; best shapes found; ±0.6 kcal/mol)

O=C1CCC(F)(Cl)C1=O  0
O=C1C[C@@H](Cl)[C@@H](F)C1=O  3
O=C=CCC(F)(Cl)C=O  17
O=CC(=O)C/C=C(\F)Cl  18
C=CC(F)(Cl)C(=O)C=O  24
C=CC(F)(Cl)C(O)=C=O  35

---

C=C1O[C@H]2C[C@]1(F)C2  0
C=COC(=C)C(=C)F  4
FC1=C2CCC(C1)O2  27

---

CC(C)BNC=S  0
CC(C)(BN)C=S  1
CC1(C)BNC1S  15
CC1(C)C=[NH+][BH-]1S  16

---

CSC(=O)N(N)CNO  0
CSC1(O)ONCN1N  16
C=NOC(O)(NN)SC  18

---

NNBCC=O  0
NNC1CBO1  8
N/[NH+]=C1/C[BH2-]O1  19

---

C=C(C)C(C[SiH3])C(C)(C)C  0
C=C(C[SiH3])C(C)C(C)(C)C  0
C=C(CCC[SiH3])C(C)(C)C  1
C/C(C[SiH3])=C(/C)C(C)(C)C  3
CC(C)(C)[C@@]1(C)C[C@@H]1C[SiH3]  6